Easiest computed reactions found for [SiH3]/C=C\CCl, by partner (gas phase, electronic energies; relative to separate molecules; machine-learned potential, ±0.5 kcal/mol)

| partner | products | barrier (kcal/mol) | reaction energy (kcal/mol) |
|---|---|---|---|
| formonitrile oxide | [SiH3][C@H]1C=NO[C@H]1CCl | 9 | -46 |
| 1,3-butadiene | [SiH3][C@H]1CC=CC[C@H]1CCl | 20 | -43 |
| vinyl alcohol | O=CCC(C[SiH3])CCl | 26 | -34 |
| phenol | O=C1C=CC=C[C@H]1[C@@H](C[SiH3])CCl | 32 | -7 |
| hydrogen cyanide | N=CC([SiH3])/C=C/Cl | 35 | -10 |
| hydrogen chloride | [SiH3]C(Cl)CCCl | 39 | -18 |
| methanethiol | CSC(C[SiH3])CCl | 41 | -25 |
| phosphine | [SiH3]CC(P)CCl | 42 | -25 |
| silane | [SiH3]C([SiH3])CCCl | 48 | -33 |